Calculated reactions, lowest barriers found (electronic energies, gas phase; relative to separate molecules; ±4 kJ/mol)

reaction, barrier, reaction energy (kJ/mol)
N#CC1(Br)C=C1.SP1C=CCC1 -> N#C[C@]1(Br)C[C@H]1[C@@H]1C=CCP1S | 101 | -195
N#CC1(Br)C=C1.SP1C=CCC1 -> N=C(C1C=CCP1S)C1(Br)C=C1 | 144 | -56
N#CC1(Br)C=C1.SP1C=CCC1 -> N#C[C@]1(Br)C[C@@H]1SP1C=CCC1 | 157 | -189
N#CC1(Br)C=C1.SP1C=CCC1 -> N#C[C@]1(Br)C=C1[C@@H]1CCP(S)C1 | 303 | -120